Calculated barriers for different R in [R]NC(C)=O with silane (addition) (gas phase, electronic energies; relative to separate molecules; closed-shell steps only; lowest routes found; from a machine-learned potential, ±2 kJ/mol)

R = hydroxy: CC(=O)NO.[SiH4] → CC(NO)O[SiH3]

| R | barrier relative to R = H (kJ/mol) | reaction energy (kJ/mol) |
|---|---|---|
| difluoromethyl | 11 | -106 |
| silyl | 3 | -92 |
| methoxycarbonyl | 37 | -129 |
| hydroxymethyl | -7 | -85 |
| methoxymethyl | 6 | -103 |
| nitro | 24 | -143 |
| propynyl | 10 | -114 |
| fluoro | 29 | -144 |
| H | 0 | -104 |
| acetoxy | 14 | -130 |
| cyclobutyl | -12 | -97 |
| hydroxy | 7 | -117 |
| dihydroxyboryl | 17 | -79 |
| phenyl | 1 | -107 |
| trifluoromethoxy | 14 | -135 |
(R = H: 150 kJ/mol)